Computed reactions, easiest found (gas phase, no zero-point energy; products apart; closed-shell steps only; machine-learned potential, ±3 kJ/mol)

Reactions of CC(=O)CCN(C)C(=O)CB(O)O
  C=C=O.CCN(C)C(=O)CB(O)O   Ea = 415 kJ/mol   ΔE = +110 kJ/mol

Reactions of CN(CC(C)(C)C)C(=O)CC(N)=O
  CN(CC(C)(C)C)C(=O)CC(=N)O   Ea = 199 kJ/mol   ΔE = +59 kJ/mol
  CN(CC(C)(C)C)C(=O)/C=C(\[NH3+])[O-]   Ea = 289 kJ/mol   ΔE = +101 kJ/mol

Reactions of C=CCCC(=O)N(C)CC(=O)O
  CN(CC(=O)O)C1(O)CC=CC1   Ea = 272 kJ/mol   ΔE = +45 kJ/mol
  C=C(O)O.C=CCCC(=O)N=C   Ea = 334 kJ/mol   ΔE = +213 kJ/mol

Reactions of COC(=O)CN(C)C(=O)CC(N)=O
  COC(=O)CN(C)C(=O)CC(=N)O   Ea = 202 kJ/mol   ΔE = +51 kJ/mol
  C=C(O)N(C)CC(=O)OC.N=C=O   Ea = 208 kJ/mol   ΔE = +175 kJ/mol
  C/N=C\C(=O)OC.NC(=O)C[C]O   Ea = 447 kJ/mol   ΔE = +383 kJ/mol

Reactions of CN(CO)C(=O)CBr
  C/N=C(\O)CBr.C=O   Ea = 219 kJ/mol   ΔE = +136 kJ/mol
  C=O.CNC(=O)CBr   Ea = 228 kJ/mol   ΔE = +67 kJ/mol
  C=NC.O=C(O)CBr   Ea = 264 kJ/mol   ΔE = +78 kJ/mol
  CN(CO)/C(O)=C\Br   Ea = 269 kJ/mol   ΔE = +114 kJ/mol
  CN1COC1(O)CBr   Ea = 285 kJ/mol   ΔE = +114 kJ/mol

Reactions of CC(=O)CC(=O)N(C)C
  CC(=O)/C=C(/O)N(C)C   Ea = 215 kJ/mol   ΔE = +87 kJ/mol
  C=C(O)N(C)C.C=C=O   Ea = 237 kJ/mol   ΔE = +217 kJ/mol
  C/C(O)=C\C(=O)N(C)C   Ea = 257 kJ/mol   ΔE = +40 kJ/mol
  C/C(O)=C/C(=O)N(C)C   Ea = 267 kJ/mol   ΔE = -9 kJ/mol
  C/C([O-])=C\C(=O)[NH+](C)C   Ea = 273 kJ/mol   ΔE = +117 kJ/mol
  C=C(O)CC(=O)N(C)C   Ea = 303 kJ/mol   ΔE = +42 kJ/mol
  C=NC.CC(=O)CC=O   Ea = 391 kJ/mol   ΔE = +167 kJ/mol

Reactions of C=CCCC(=O)N(C)CCO
  C=CCCC(=O)N(C)C.C=O   Ea = 437 kJ/mol   ΔE = +89 kJ/mol

Reactions of CCC(=O)N(C)C
  C/C=C(\O)N(C)C   Ea = 283 kJ/mol   ΔE = +99 kJ/mol
  C/C=C(\[O-])[NH+](C)C   Ea = 294 kJ/mol   ΔE = +160 kJ/mol
  CC/C(=N\C)OC   Ea = 303 kJ/mol   ΔE = +74 kJ/mol
  C/C=C(/[O-])[NH+](C)C   Ea = 314 kJ/mol   ΔE = +174 kJ/mol
  CN(C)C1(O)CC1   Ea = 336 kJ/mol   ΔE = +148 kJ/mol
  CCC1(O)CN1C   Ea = 337 kJ/mol   ΔE = +137 kJ/mol
  C[NH+](C)C1([O-])CC1   Ea = 347 kJ/mol   ΔE = +260 kJ/mol
  C=NC.CCC=O   Ea = 372 kJ/mol   ΔE = +155 kJ/mol
  C=C(OC)N(C)C   Ea = 418 kJ/mol   ΔE = +143 kJ/mol